Easiest calculated reactions found for NCC1=CC1, by partner (gas phase, no zero-point energy; reactants and products apart; from a machine-learned potential, ±0.6 kcal/mol)

- methyl hydroperoxide → CO.[O-][NH2+]CC1=CC1 (barrier 39.9 kcal/mol, reaction energy -3.4 kcal/mol)
- methanethiol → CSC1(CN)CC1 (barrier 35.0 kcal/mol, reaction energy -50.1 kcal/mol)
- 1-methoxybutadiene → CO[C@H]1C=CC[C@@H]2C[C@@]21CN (barrier 14.3 kcal/mol, reaction energy -64.6 kcal/mol)
- hydrogen sulfide → NCC1(S)CC1 (barrier 36.7 kcal/mol, reaction energy -46.6 kcal/mol)
- nitric acid → NC[C@]12C[C@H]1ON(O)O2 (barrier 21.3 kcal/mol, reaction energy -31.8 kcal/mol)
- phosphaethene → CPC1C=C1CN (barrier 13.6 kcal/mol, reaction energy -30.1 kcal/mol)